Calculated reactions, lowest barriers found (electronic energies, gas phase; products apart; ±0.6 kcal/mol)

Reactant: COC(=N)CC(N)=O
Product: COC(=N)CC(=N)O
Reaction energy: +12.2 kcal/mol
Barrier: 46.5 kcal/mol

Reactant: COC(=N)CC(N)=O
Product: C=C(N)O.COC#N
Reaction energy: +51.0 kcal/mol
Barrier: 56.5 kcal/mol

Reactant: COC(=N)CC(N)=O
Product: CO.N=C=CC(N)=O
Reaction energy: +36.2 kcal/mol
Barrier: 70.8 kcal/mol

Reactant: COC(=N)CC(N)=O
Product: COC(=N)C=C=O.N
Reaction energy: +34.2 kcal/mol
Barrier: 71.4 kcal/mol

Reactant: COC(=N)CC(N)=O
Product: CO/C(N)=C/C(N)=O
Reaction energy: -0.6 kcal/mol
Barrier: 79.2 kcal/mol

Reactant: COC(=N)CC(N)=O
Product: COC(C)=N.N=C=O
Reaction energy: +14.4 kcal/mol
Barrier: 85.2 kcal/mol